Calculated barriers (electronic energies, gas phase; relative to separate molecules; closed-shell steps only; from a machine-learned potential)

**CS(=O)(=O)C1=CC1c1ccc(F)cc1**
1. CS(=O)(O)=C1C=C1C1=CC=C(F)C=C1; Ea = 2.82 ± 0.04 eV  ([1,5] hydrogen shift)
2. CS(=O)(=O)C1=C(c2ccc(F)cc2)C1; Ea = 3.35 ± 0.04 eV  ([1,3] hydrogen shift)
3. C.Fc1ccc(C2=C=C2)cc1.O=S=O; Ea = 3.56 ± 0.04 eV
4. CS1(=O)=C2C3C2C32C=CC(F)=CC2O1; Ea = 3.72 ± 0.04 eV


**B1C2=C1OC2.N/C=N/NCBr**
1. N/C=[N+](/NCBr)C12[BH-]=C1CO2; Ea = 0.60 ± 0.03 eV  (addition)
2. N/C=[N+](/NCBr)C12[BH-]=C1OC2; Ea = 0.86 ± 0.03 eV  (addition)


**C1=NCN[SiH2]1.CN(C)NC=N**
1. C1=NCN[SiH2]1.CN(C)/N=C\N; Ea = 1.76 ± 0.03 eV  (hydrogen shift, carried by another molecule)


**COC(=O)CSCCCl**
1. C=CSCC(=O)OC.Cl; Ea = 2.63 ± 0.03 eV  (loss of hydrogen chloride)
2. CO/C(O)=C/SCCCl; Ea = 3.11 ± 0.03 eV  ([1,3] hydrogen shift)
3. CO.O=C=CSCCCl; Ea = 3.21 ± 0.03 eV  (loss of methanol)
4. C=CCl.COC(=O)CS; Ea = 3.23 ± 0.03 eV
5. CO[C@@]1(O)CSC[C@H]1Cl; Ea = 3.47 ± 0.03 eV


**C[C@@H]1C[C@@H](CCl)C(C)(C)C1**
1. C=C1CC(C)CC1(C)C.Cl; Ea = 2.49 ± 0.03 eV  (loss of hydrogen chloride)
2. CC(C)CC(C)(C)/C=C/Cl; Ea = 4.79 ± 0.03 eV


**COC1C=C1**
1. C1=CC1.C=O; Ea = 2.01 ± 0.01 eV  (loss of formaldehyde)
2. C=C[CH-][O+]=C; Ea = 2.89 ± 0.01 eV


**C[C@@H]1CO[C@H](C)NO1**
1. CC(=N)OCC(C)O; Ea = 2.58 ± 0.09 eV
2. C/C=N/OC(C)CO; Ea = 2.71 ± 0.03 eV
3. C=CNOC(C)CO; Ea = 2.83 ± 0.02 eV
4. C=CCOC(C)NO; Ea = 3.18 ± 0.02 eV
5. C=COCC(C)ON; Ea = 3.54 ± 0.03 eV


**CSC1C=C1**
1. C1=CC1.C=S; Ea = 1.79 ± 0.02 eV
2. C/C=C/C=S; Ea = 3.32 ± 0.09 eV


**C/C=C(/C)NC1NS1**
1. C/C=C(/C)N/C=[NH+]\[S-]; Ea = 0.64 ± 0.02 eV  (ring opening)
2. CC(=N)C(C)SC=N; Ea = 1.53 ± 0.02 eV
3. C/C=C(/C)NC(=N)S; Ea = 2.29 ± 0.09 eV
4. C1=NS1.CCC(C)=N; Ea = 2.33 ± 0.02 eV


**C=C1N=C(P)[C@@H](S)[C@@H](O)O1**
1. CC(=O)/N=C(/P)C(S)C=O; Ea = 1.53 ± 0.03 eV
2. C=C(O)/N=C(/P)C(S)C=O; Ea = 2.31 ± 0.03 eV
3. OC1C=C(P)N=C(CS)O1; Ea = 2.45 ± 0.03 eV  ([1,5] shift of a group)
4. CC1=NC(P)=C(S)C(O)O1; Ea = 2.62 ± 0.03 eV  ([1,5] hydrogen shift)
5. C=C(/N=C(/P)C=S)OCO; Ea = 3.67 ± 0.03 eV


**C[Si](C)(C)C1=C([O-])OC(=O)C1OO**
1. C[Si](C)(C)C12OC1=C([O-])OC2=O.O; Ea = 1.09 ± 0.04 eV  (loss of water)
2. C[Si](C)(C)C(=C=O)C(O)OC(=O)[O-]; Ea = 1.35 ± 0.04 eV


**C=C(O)C(N)C(O)=C=N**
1. C=C1OC(=N)[C@@H](O)[C@H]1N; Ea = 2.06 ± 0.03 eV
2. C=C(O)C(N)C(=O)C=N; Ea = 2.12 ± 0.03 eV  ([1,3] hydrogen shift)
3. N=C1C[C@@]2(O)[C@H](N)[C@@]12O; Ea = 2.76 ± 0.09 eV
4. C=C(O)[C@@H]1NC(=N)[C@@H]1O; Ea = 3.74 ± 0.03 eV